Lowest calculated barriers found (gas phase, no zero-point energy; relative to separate molecules; products apart, ions in contact; closed-shell steps only; machine-learned potential)

{
 "reactant": "C=C(NS)N(C)C#N",
 "reactions_kcal_mol": [
  {
   "product": "C=C1NSC(=N)N1C",
   "barrier": 45.1,
   "reaction_energy": -17.3,
   "error": 0.6
  },
  {
   "product": "CN(C#N)C1(C)NS1",
   "barrier": 45.1,
   "reaction_energy": 3.0,
   "error": 0.6
  },
  {
   "product": "C/N=C(/CC#N)NS",
   "barrier": 49.9,
   "reaction_energy": -13.1,
   "error": 0.6,
   "type": "[1,3] shift of a group"
  },
  {
   "product": "C/C(=N/S)N(C)C#N",
   "barrier": 54.2,
   "reaction_energy": -7.3,
   "error": 0.6,
   "type": "[1,3] hydrogen shift"
  },
  {
   "product": "C=C([N-]S)[NH+](C)C#N",
   "barrier": 57.2,
   "reaction_energy": 53.4,
   "error": 0.6,
   "type": "[1,3] hydrogen shift"
  },
  {
   "product": "C=C=NS.CN=C=N",
   "barrier": 59.0,
   "reaction_energy": 30.1,
   "error": 0.6
  },
  {
   "product": "C=C1N(C)C(=N)N1S",
   "barrier": 63.6,
   "reaction_energy": 3.4,
   "error": 0.6
  }
 ]
}
{
 "reactant": "O=CCC(COC(F)(F)F)C1CCC1",
 "reactions_kcal_mol": [
  {
   "product": "CC/C=C/C(CC=O)COC(F)(F)F",
   "barrier": 78.4,
   "reaction_energy": -4.5,
   "error": 2.2
  }
 ]
}
{
 "reactant": "C=CN=C=C(CC)C(=N)N",
 "reactions_kcal_mol": [
  {
   "product": "CC/C(C(=N)N)=C1/CC=N1",
   "barrier": 39.3,
   "reaction_energy": -0.7,
   "error": 0.7,
   "type": "ring closure (ring of 4)"
  },
  {
   "product": "CCC1=C(N)NCC2N=C12",
   "barrier": 50.0,
   "reaction_energy": 13.2,
   "error": 0.7
  },
  {
   "product": "C=C/N=C/C1(C(=N)N)CC1",
   "barrier": 58.2,
   "reaction_energy": 0.9,
   "error": 2.1
  },
  {
   "product": "C/C=C(/C(=N)N)C1=NC1C",
   "barrier": 58.8,
   "reaction_energy": 5.9,
   "error": 0.7
  },
  {
   "product": "C=CN=C=C(C#N)CC.N",
   "barrier": 69.0,
   "reaction_energy": 11.9,
   "error": 0.7,
   "type": "loss of ammonia"
  },
  {
   "product": "C/C=N/C#CCC.N#CN",
   "barrier": 80.6,
   "reaction_energy": 27.9,
   "error": 0.7
  }
 ]
}
{
 "reactant": "CO[C@@H](C)[Si@H](C)C=O",
 "reactions_kcal_mol": [
  {
   "product": "CC[Si](C)(C=O)OC",
   "barrier": 55.4,
   "reaction_energy": -44.3,
   "error": 0.6
  },
  {
   "product": "COC(C)/[Si](C)=C\\O",
   "barrier": 63.6,
   "reaction_energy": 24.1,
   "error": 0.6,
   "type": "[1,3] hydrogen shift"
  },
  {
   "product": "C=C[SiH](C)C=O.CO",
   "barrier": 64.2,
   "reaction_energy": 13.5,
   "error": 0.6,
   "type": "loss of methanol"
  },
  {
   "product": "CO[C@H]1C[C@H](O)[Si@H]1C",
   "barrier": 88.5,
   "reaction_energy": 6.3,
   "error": 0.6
  }
 ]
}
{
 "reactant": "C=C(Cl)SC(F)(S)CC",
 "reactions_kcal_mol": [
  {
   "product": "CC(=S)Cl.CCC(F)=S",
   "barrier": 27.2,
   "reaction_energy": 4.7,
   "error": 0.6
  },
  {
   "product": "C=C(Cl)SC(=S)CC.F",
   "barrier": 41.5,
   "reaction_energy": 3.0,
   "error": 0.6,
   "type": "loss of hydrogen fluoride"
  },
  {
   "product": "C=C(S)Cl.CCC(F)=S",
   "barrier": 43.0,
   "reaction_energy": 13.3,
   "error": 0.6
  },
  {
   "product": "C/C=C(\\F)S.CC(=S)Cl",
   "barrier": 46.2,
   "reaction_energy": 15.8,
   "error": 0.7
  }
 ]
}
{
 "reactant": "BrC1CCN=N1.O=CNNCO",
 "reactions_kcal_mol": [
  {
   "product": "C1=NN=CC1.O/C=[NH+]\\NCO.[Br-]",
   "barrier": 39.4,
   "reaction_energy": 1.4,
   "error": 0.9,
   "type": "loss of bromide"
  },
  {
   "product": "OCNNC(O)N1CCC(Br)=N1",
   "barrier": 44.5,
   "reaction_energy": -7.0,
   "error": 0.8,
   "type": "addition"
  }
 ]
}